Computed activation energies (gas phase, no zero-point energy; closed-shell steps only)

C=C=CCC(N)=O

| product | barrier (kcal/mol) | kind |
|---|---|---|
| C=C=CCC(=N)O | 46 ± 1 | [1,3] hydrogen shift |
| C=CC=C.N=C=O | 58 ± 1 | loss of isocyanic acid |
| C=C=C/C=C(\N)O | 63 ± 1 | [1,3] hydrogen shift |
| CC1=CCC(=O)N1 | 73 ± 1 |  |
| C=C1CCC(=O)N1 | 77 ± 1 |  |
| CC1=CCC(=N)O1 | 77 ± 1 |  |
| C=C=CC.N=C=O | 85 ± 1 | loss of isocyanic acid |

---

CNN1CC(=O)OC1(Cl)NC

| product | barrier (kcal/mol) | kind |
|---|---|---|
| C/N=C(/Cl)N(CC(=O)O)NC | 43 ± 1 |  |
| C/N=C1\OC(=O)C[NH+]1NC.[Cl-] | 58 ± 1 | loss of chloride |
| C=C(O)OC(Cl)(/N=N/C)NC | 63 ± 1 |  |
| CNN1C=C(O)OC1(Cl)NC | 86 ± 1 | [1,3] hydrogen shift |

---

CCC1[SiH2]CCC1(C)C

| product | barrier (kcal/mol) | kind |
|---|---|---|
| C=CC(C)(C)C([SiH3])CC | 84 ± 1 |  |
| C.C=C1[SiH2]CCC1(C)C | 94 ± 2 | loss of methane |
| CCCC(C)(C)CC=[SiH2] | 98 ± 1 |  |
| C=C(C)CC[SiH2]CCC | 102 ± 1 |  |

---

C=C(N)OC#C[Si@@H]1S[C@]1(C)N

| product | barrier (kcal/mol) | kind |
|---|---|---|
| C=C=N.C[C@]1(N)S[Si@H]1C=C=O | 28 ± 1 |  |
| C=C(N)OC=C=[SiH]SC(C)=N | 48 ± 1 |  |